Calculated relative energies of isomers, eV (gas phase, electronic energies; best shapes found; from a machine-learned potential, ±0.03 eV)

CO[C@@H]1CCO[C@@]1(C)P  0.00
COC(CCO)C(C)=P  0.27
C=C[C@@H](OC)[C@@](C)(O)P  0.34